Easiest reactions found, calculated (gas phase, electronic energies; reactants and products apart; machine-learned potential)

**O=C(Cl)Cc1ccccc1**

| product | barrier (kJ/mol) | reaction energy (kJ/mol) |
|---|---|---|
| Cl.O=C=Cc1ccccc1 | 187 ± 3 | 107 ± 3 |
| O/C(Cl)=C/c1ccccc1 | 304 ± 3 | 74 ± 3 |
| O=C(Cl)/C=C1/C=CC=CC1 | 373 ± 3 | 105 ± 3 |
| O=C(Cl)C=C1C=CCC=C1 | 409 ± 3 | 98 ± 3 |

**C=CC=C.COC(C)=O**

| product | barrier (kJ/mol) | reaction energy (kJ/mol) |
|---|---|---|
| COC1(C)CC=CCO1 | 174 ± 2 | -28 ± 2 |
| C=CC(C)OC(=C)OC | 204 ± 2 | 61 ± 2 |
| C/C=C\CCC(=O)OC | 213 ± 8 | -86 ± 2 |
| C/C=C\CCOC(C)=O | 221 ± 8 | -98 ± 2 |
| C=CCCOC(=C)OC | 229 ± 2 | 65 ± 2 |
| C=C=CCC(C)(O)OC | 241 ± 2 | 66 ± 2 |
| C=CC(CC(C)=O)OC | 248 ± 2 | -8 ± 2 |
| C=CC(COC)C(C)=O | 255 ± 2 | -1 ± 2 |
| C=C=CCOC(C)OC | 300 ± 2 | 122 ± 2 |
| COC/C=C/CC(C)=O | 332 ± 2 | 2 ± 2 |

**C=CC=C.CC(=O)c1ccc(Cl)cc1**

| product | barrier (kJ/mol) | reaction energy (kJ/mol) |
|---|---|---|
| C=C[C@H]1C[C@H]2C=C(C(C)=O)[C@@H]1C=C2Cl | 136 ± 4 | 6 ± 4 |
| CC(=O)[C@]12C=CC(Cl)=C[C@H]1CC=CC2 | 140 ± 4 | -26 ± 4 |
| C=C=CCC1CC(C(C)=O)=CC=C1Cl | 244 ± 4 | 78 ± 4 |
| C=CC(=C)[C@@]1(Cl)C=C[C@H](C(C)=O)C=C1 | 281 ± 4 | 64 ± 4 |

**C=CC=C.CC(=O)C=O**

| product | barrier (kJ/mol) | reaction energy (kJ/mol) |
|---|---|---|
| CC(=O)C1CC=CCO1 | 84 ± 2 | -116 ± 2 |
| C=C=CCC(O)C(C)=O | 152 ± 2 | -35 ± 2 |
| C=C=CCC(C)(O)C=O | 164 ± 2 | -16 ± 2 |
| C=CC(C)OC(=C)C=O | 164 ± 2 | -23 ± 2 |
| C=CCCOC(=C)C=O | 179 ± 2 | 2 ± 2 |
| CC(=O)C/C=C\CC=O | 219 ± 9 | -108 ± 2 |

**C=CC=C.C=CCC=O**

| product | barrier (kJ/mol) | reaction energy (kJ/mol) |
|---|---|---|
| O=CCC1CC=CCC1 | 97 ± 2 | -186 ± 2 |
| C=CCC1CC=CCO1 | 110 ± 2 | -107 ± 2 |
| C=CCCC/C=C/C=O | 139 ± 2 | -107 ± 2 |
| C=C/C=C/OC(C)C=C | 143 ± 2 | -47 ± 2 |
| C=CCC(=O)C/C=C\C | 176 ± 2 | -115 ± 2 |
| C=CCC(C=C)CC=O | 214 ± 9 | -90 ± 2 |
| C=CCCC(=O)CC=C | 218 ± 2 | -112 ± 2 |

**C=CC=C.CC(=O)F**

| product | barrier (kJ/mol) | reaction energy (kJ/mol) |
|---|---|---|
| CC1(F)CC=CCO1 | 141 ± 2 | -64 ± 2 |
| C=CC(C)OC(=C)F | 188 ± 2 | 48 ± 2 |
| C=C=CCC(C)(O)F | 203 ± 2 | 23 ± 2 |
| C=CCCOC(=C)F | 217 ± 2 | 53 ± 2 |
| C/C=C\CCC(=O)F | 222 ± 9 | -86 ± 2 |
| C=CC(CF)C(C)=O | 225 ± 2 | -21 ± 2 |
| C=C[C@H]1C[C@](C)(F)O1 | 240 ± 2 | 15 ± 2 |
| CC(=O)C/C=C\CF | 242 ± 3 | -17 ± 2 |